Ring closure (ring of 3): 4 computed examples (electronic energies, gas phase; closed-shell steps only; ±0.4 kcal/mol)

(barrier; kcal/mol)
- C#CC#[N+][O-] → O=NC1=C=C1: 57.4
- CC#CC#[N+][O-] → CC1=C=C1N=O: 53.3
- N#CC#[N+][O-] → O=NC1=C=N1: 63.9
- NCC#[N+][O-] → [O-]/N=C1/C[NH2+]1: 51.6